Isomers by computed energy, eV (gas phase, electronic energies; best shapes found; ±0.03 eV)

CC(=O)Cc1cccs1 < CC(C=O)c1cccs1 < C/C(O)=C\c1cccs1 < CC(=O)/C=C1\C=CCS1 < C=C(O)Cc1cccs1 < CC1=C[C@H]2SC=C[C@H]2O1 < O=C1CC2(C=CCS2)C1 < C[C@H]1C=C2SC=C[C@H]2O1 < CC(=O)C=C=C/C=C\S < C=C1CC2=CCC(O1)S2
0.00, 0.24, 0.34, 0.44, 0.47, 0.77, 1.08, 1.26, 1.96, 2.75

---

CCC(C)(C(=N)Br)C1CC1 < CC/C(C)=C\C/C=C(/N)Br < CC[C@]1(C)[C@@H]2C[C@@H]2[C@]1(N)Br < CC[C@]1(C)[C@@H]2C[C-]2[C@]1([NH3+])Br
0.00, 0.01, 0.31, 3.49

---

C/C(Br)=C\N[SiH2]S < CC(Br)/C=N/[SiH2]S < S[SiH2]/N=C/CCBr < CC(Br)/C=[NH+]/[SiH2][S-]
0.00, 0.05, 0.16, 0.26

---

c1coc(CC2CCC2)c1 < C=C1CC(=O)C1C1CCC1 < C#CCC(=O)CC1CCC1 < C#C/C=C(\O)CC1CCC1 < C1=COC(CC2CCC2)C=1
0.00, 0.90, 1.34, 1.40, 3.11